Calculated start, saddle point and product (electronic energies, gas phase; machine-learned potential, ±0.03 eV)

CC#CC(C[N+](=O)[O-])(OC)OC → C=[N+]([O-])OC(C)=C=C(OC)OC ([3,3] sigmatropic shift)

Start (Å)
C 0.528 -0.013 0.225
O 0.937 -1.174 0.921
C -0.033 -2.198 1.076
O 1.657 0.607 -0.288
C 2.679 0.933 0.650
C -0.202 0.862 1.270
C -0.346 -0.304 -0.917
C -1.105 -0.506 -1.830
C -2.010 -0.735 -2.948
N -0.607 2.173 0.698
O 0.208 3.082 0.759
O -1.717 2.249 0.196
H -0.926 -1.842 1.595
H 0.442 -2.966 1.679
H -0.324 -2.611 0.112
H 2.375 1.759 1.293
H 2.956 0.064 1.244
H 3.525 1.249 0.051
H 0.465 1.064 2.100
H -1.110 0.370 1.598
H -1.680 -1.586 -3.541
H -2.040 0.142 -3.592
H -3.019 -0.930 -2.592

Saddle point (Å), 1.82 eV above the start
C 0.847 -0.362 0.004
O 0.954 -1.298 0.959
C -0.163 -2.176 1.091
O 1.979 0.294 -0.226
C 2.949 0.318 0.822
C -0.299 1.179 1.215
C -0.067 -0.466 -1.037
C -1.126 -0.011 -1.519
C -2.146 0.018 -2.569
N -0.801 1.880 0.180
O -0.219 2.845 -0.334
O -1.836 1.350 -0.399
H -1.068 -1.615 1.318
H 0.084 -2.842 1.910
H -0.307 -2.733 0.168
H 2.513 0.707 1.740
H 3.348 -0.676 1.001
H 3.726 0.985 0.468
H 0.497 1.667 1.753
H -0.995 0.524 1.707
H -1.971 -0.788 -3.277
H -2.108 0.974 -3.085
H -3.136 -0.090 -2.130

Product (Å), 0.83 eV from the start
C 1.113 -0.572 -0.382
O 1.404 -1.604 0.440
C 0.283 -2.165 1.107
O 2.211 -0.047 -0.955
C 3.337 0.116 -0.088
C -1.669 1.558 1.884
C -0.095 -0.123 -0.644
C -1.225 0.370 -1.063
C -1.979 0.015 -2.302
N -1.198 1.904 0.722
O -0.265 2.635 0.422
O -1.959 1.338 -0.364
H -0.230 -1.401 1.693
H 0.677 -2.940 1.756
H -0.415 -2.592 0.389
H 3.062 0.717 0.778
H 3.726 -0.846 0.235
H 4.081 0.642 -0.678
H -1.193 1.989 2.745
H -2.509 0.891 1.906
H -1.459 -0.776 -2.833
H -2.055 0.892 -2.945
H -2.989 -0.313 -2.059

Changing bonds at start, saddle and product (Å; atoms numbered as listed): C1–C6 1.55, 2.27, 4.17; C8–O12 3.47, 1.90, 1.40


C#CC(=C)N1CC1C → C#C/C(C)=N/CC=C

Start (Å)
C 2.333 1.321 -1.243
C 1.377 1.224 -0.514
C 0.243 1.085 0.353
C -0.690 2.045 0.442
N 0.261 -0.075 1.149
C -0.994 -0.743 1.455
C -0.008 -1.381 0.542
C -0.314 -1.500 -0.923
H 3.176 1.421 -1.880
H -1.533 1.941 1.107
H -0.584 2.955 -0.127
H -1.104 -1.079 2.475
H -1.888 -0.344 0.988
H 0.621 -2.161 0.953
H -0.948 -0.681 -1.256
H -0.835 -2.437 -1.117
H 0.600 -1.487 -1.516

Saddle point (Å), 1.51 eV above the start
C 2.667 2.147 -0.508
C 1.660 1.593 -0.139
C 0.431 0.964 0.281
C -0.713 1.190 -0.496
N 0.567 0.066 1.251
C -0.563 -0.772 1.609
C -0.221 -1.658 0.472
C -0.879 -1.496 -0.762
H 3.561 2.626 -0.820
H -1.693 1.023 -0.072
H -0.656 1.931 -1.280
H -0.416 -1.191 2.598
H -1.555 -0.323 1.525
H 0.696 -2.222 0.556
H -0.695 -0.254 -1.021
H -1.964 -1.435 -0.712
H -0.514 -2.086 -1.594

Product (Å), -0.47 eV from the start
C 2.589 2.737 -0.026
C 1.697 1.941 0.139
C 0.584 1.037 0.274
C -0.636 1.357 -0.559
N 0.720 0.048 1.072
C -0.397 -0.882 1.200
C -0.209 -2.029 0.252
C -1.135 -2.430 -0.616
H 3.393 3.418 -0.154
H -1.465 1.663 0.081
H -0.421 2.166 -1.251
H -0.380 -1.252 2.225
H -1.371 -0.418 1.026
H 0.750 -2.530 0.299
H -0.949 0.479 -1.122
H -2.096 -1.935 -0.679
H -0.964 -3.268 -1.277

Changing bonds at start, saddle and product (Å; atoms numbered as listed): N5–C7 1.47, 2.05, 2.42; C8–H15 1.09, 1.28, 2.96; C4–H15 3.22, 1.54, 1.09


C=C/C(N=O)=C(C)\N=C\C → CC1=NC(C)CC=C1N=O (ring closure (ring of 6))

Start (Å)
C 2.111 0.463 -0.933
C 1.413 1.449 -0.362
C -0.040 1.540 -0.206
N -0.633 2.824 -0.035
O 0.153 3.762 -0.024
C -0.941 0.518 -0.157
C -2.417 0.682 0.015
N -0.551 -0.807 -0.319
C -0.108 -1.463 0.673
C 0.322 -2.883 0.550
H 3.187 0.534 -0.995
H 1.643 -0.413 -1.362
H 1.943 2.319 0.006
H -2.723 0.165 0.926
H -2.708 1.722 0.072
H -2.926 0.192 -0.816
H -0.009 -0.990 1.654
H 0.148 -3.247 -0.458
H 1.383 -2.967 0.788
H -0.218 -3.504 1.266

Saddle point (Å), 0.91 eV above the start
C 1.820 0.123 0.514
C 1.172 1.200 -0.058
C -0.184 1.477 0.175
N -0.707 2.739 -0.187
O 0.142 3.614 -0.331
C -1.163 0.429 0.246
C -2.625 0.746 0.342
N -0.840 -0.810 -0.006
C 0.314 -1.426 0.210
C 0.773 -2.441 -0.791
H 2.798 -0.165 0.152
H 1.638 -0.078 1.556
H 1.662 1.804 -0.815
H -2.955 0.549 1.363
H -2.824 1.786 0.109
H -3.180 0.088 -0.322
H 0.551 -1.636 1.243
H 0.670 -2.055 -1.801
H 1.810 -2.714 -0.610
H 0.160 -3.340 -0.702

Product (Å), -0.69 eV from the start
C 1.520 -0.275 0.826
C 1.100 1.064 0.321
C -0.194 1.258 0.033
N -0.708 2.548 -0.354
O 0.111 3.274 -0.883
C -1.185 0.188 0.276
C -2.635 0.557 0.337
N -0.839 -1.033 0.433
C 0.585 -1.368 0.310
C 0.866 -1.725 -1.145
H 2.546 -0.491 0.526
H 1.515 -0.248 1.921
H 1.799 1.886 0.239
H -2.816 1.287 1.126
H -2.952 1.019 -0.597
H -3.216 -0.341 0.522
H 0.736 -2.262 0.914
H 0.760 -0.849 -1.786
H 1.877 -2.115 -1.254
H 0.161 -2.481 -1.482

Bond lengths, start to saddle to product (Å; atoms in order): C1–C9 3.35, 2.18, 1.53